Calculated relative energies of isomers, kcal/mol (gas phase, electronic energies; best shapes found; from a machine-learned potential, ±0.6 kcal/mol)

C=C(C=C=C=O)NC  0.0
C=C(C#C[O-])/C=[NH+]/C  15.8
CNC1CC1=C=C=O  29.6

NSC1(CO)C=NCC1  0.0
C=CC(C=N)(CO)SN  16.5
C=C[C@]1(CO)SN[C@H]1N  19.8
C[C@H]1OC[C@]1(C=N)SN  23.4